[3,3] sigmatropic shift, calculated barrier (electronic energies, gas phase; closed-shell steps only; from a machine-learned potential)

(barrier; kcal/mol)
C=CC(O)OC#CO → O=C=C(O)C/C=C/O: 16.7 ± 0.3
C=C=N/C(=C\CN)OC(=C)C → C=C(CC(C)=O)N=C=CCN: 24.4 ± 0.8
C/C=C/OC(C)=C=C=O → CC#CC(=O)C(C)C=O: 31.9 ± 0.4
CC(=O)CC1C=C1O → C=C(C)OC1C=C1O: 49.5 ± 0.3
C[C@H]1C=N[C@@]2(F)CC[C@H]2C=N1 → C[C@H]1[C@@H]2/N=C(/F)CC/C=C\N12: 55.4 ± 2.1
CC1=NCCC=CC1=S → C=C[C@H]1C(=S)[C@@]1(C)N=C: 57.2 ± 0.7